Calculated relative energies of isomers, kJ/mol (gas phase, electronic energies; best shapes found; machine-learned potential, ±1.4 kJ/mol)

isomer,energy
CC(=O)C(C)(C)CO,0
CC1(C)COCC1O,40
COCC(C)(C)C=O,74